Calculated relative energies of isomers, kJ/mol (gas phase, no zero-point energy; best shapes found; ±3 kJ/mol)

| isomer | energy |
|---|---|
| CC(=O)SC[N+](=O)[O-] | 0 |
| CC(=O)SCON=O | 3 |
| CC(=O)S/C=[N+](\[O-])O | 50 |
| CC1(O)O[N+]([O-])=CS1 | 70 |

| isomer | energy |
|---|---|
| C=C1C(C)(N)CCC12CC2 | 0 |
| C=C/C(N)=C(/C)C(=C)CC | 23 |
| C=CC(C)(N)C(=C)C(=C)C | 60 |
| C=CC(C)(N)C(C)=C1CC1 | 122 |
| C[C@@]1(N)[C@H]2CC3(CC3)[C@]21C | 131 |
| C[C@H]1[C@](C)(N)[C@@]1(C)C1=CC1 | 197 |

| isomer | energy |
|---|---|
| CC(=O)CCC(=O)SCOC(C)=O | 0 |
| CC(=O)OCSC1(O)CC=C(C)O1 | 46 |
| C=C1CCC(O)(SCOC(C)=O)O1 | 52 |
| CC(=O)OCSC1=CCC(C)(O)O1 | 61 |
| CC(=O)C/C=C(\O)SCOC(C)=O | 70 |

| isomer | energy |
|---|---|
| C[C@H]1CNNS[C@H]1C | 0 |
| CCC1(C)CNNS1 | 0 |
| CCC1CNNSC1 | 9 |
| C/C=C(\C)CNNS | 85 |
| C=C(CC)CNNS | 90 |

| isomer | energy |
|---|---|
| C[C@H]1CSC(=O)[C@@H](CCl)C1 | 0 |
| C=C(C)CSC(=O)CCCl | 65 |
| C=C1CSC(O)(CCCl)C1 | 70 |
| CC1(C)CS/C(=C/CCl)O1 | 72 |
| CC(C=S)CC(=O)CCCl | 86 |
| CC1CO/C(=C\CCl)SC1 | 106 |
| C=C(C)COC(=S)CCCl | 118 |
| C=C(C)CS/C(O)=C/CCl | 142 |

| isomer | energy |
|---|---|
| CN[C@@H](C)[C@@H](C)[C@@](C)(N)O | 0 |
| CO[C@](C)(N)[C@H](C)[C@H](C)N | 23 |
| CO[C@](C)(N)[C-](C)[C@H](C)[NH3+] | 290 |